Isomers, calculated energies in kcal/mol (gas phase, electronic energies; best shapes found)

CC1=CC=CC1 < C[C@]12C=C[C@H]1C2 < C=C(C)C1C=C1 < CC1CC12C=C2
0.0, 47.6 ± 0.2, 53.0 ± 0.2, 70.8 ± 0.2

---

[N-]=C=N[C@H](C(F)=S)[C@@H]1N=[S+]1 < FC(=S)[C@H]1N=C=NN2S[C@H]12 < N#C/N=[N+]1/SC1/C=C(\F)[S-]
0.0, 3.2 ± 2.1, 9.7 ± 2.1

---

CC=C=CC(=O)O < C=C=CCC(=O)O < O=C(O)CC1=CC1 < OC(O)=CC1=CC1 < O[C@H]1C=C2C[C@H]2O1
0.0, 2.8 ± 0.3, 22.4 ± 0.3, 37.9 ± 0.3, 58.3 ± 0.3

---

NC1=CC2=C(C=C1)/C(=C\F)C2 < Nc1ccc(C2=CC2F)cc1 < N=C1C=CC(C2=CC2F)=CC1 < N=C1C=CC(C2=CC2F)C=C1 < NC1=CC(F)C(=C2C=C2)C=C1 < NC1=CC/C(=C2C=C/2F)C=C1
0.0, 9.1 ± 0.8, 37.4 ± 0.8, 40.5 ± 0.8, 48.5 ± 0.8, 60.2 ± 0.8

---

CC(=O)C#CC(C)O < C=C(O)C#CC(C)O < CC(O)=C=C1OC1C < C=C1O/C1=C/C(C)O < CC(O)=C=C1CC1O
0.0, 9.5 ± 0.3, 25.9 ± 0.3, 26.1 ± 0.3, 29.1 ± 0.3

---

CS(=O)C1=CC1 < C=CC#S(C)=O < [CH2-][S+](O)C1=CC1 < C[S+](O)C1=C[CH-]1
0.0, 10.4 ± 0.4, 29.6 ± 0.4, 32.4 ± 0.4